Calculated reactions (electronic energies, gas phase; reactants and products apart; closed-shell steps only; ±0.7 kcal/mol)

C[C@H]1[O:3][Si@H:4]1Br.OC[Si:2](O)(O)[CH3:1] → C[C@@H]([O:3][Si:2](O)(O)CO)[Si@H:4](Br)[CH3:1] (two become one): broken C1–Si2, O3–Si4; formed C1–Si4, Si2–O3; energy change -46.6 kcal/mol, barrier 49.4 kcal/mol

Br[CH2:2]C=[CH2:1].OC(O)S[CH:4]=[CH2:3] → OC(O)S[CH2:4][CH2:3][CH2:1]/C=[CH:2]\Br (addition): broken C2–H5; formed C1–C3, H5–C4; energy change -23.8 kcal/mol, barrier 31.8 kcal/mol

Br[CH2:2]C=[CH2:1].OC(O)S[CH:4]=[CH2:3] → OC(O)S[CH:4]([CH2:1]/C=[CH:2]\Br)[CH3:3] (addition): broken C2–H5; formed C1–C4, H5–C3; energy change -25.2 kcal/mol, barrier 36.0 kcal/mol

BrC[CH:2]=[CH2:1].C=CSC(O)[OH:3] → C=CS[C@@H](O)[O:3][C@H:2](CBr)[CH3:1] (addition): broken O3–H4; formed C1–H4, C2–O3; energy change -18.1 kcal/mol, barrier 48.5 kcal/mol

Cc1cc(F)[c:1](Cl)[nH:2]1 → CC1=[N:2][CH:1](Cl)C(F)=C1 ([1,5] hydrogen shift): broken N2–H3; formed C1–H3; energy change 9.1 kcal/mol, barrier 49.9 kcal/mol

Fc1cc([CH3:1])[nH][c:2]1Cl → FC1=CC(=[CH2:1])N[CH:2]1Cl ([1,5] hydrogen shift): broken C1–H3; formed C2–H3; energy change 11.2 kcal/mol, barrier 86.9 kcal/mol

C=C(C)O/C(=C/[PH:2][Cl:3])[OH:1] → C=C(C)OC(C=[PH:2])=[O:1].[ClH:3] (loss of hydrogen chloride): broken O1–H4, P2–Cl3; formed Cl3–H4; energy change 16.4 kcal/mol, barrier 21.5 kcal/mol

CCC(O)[C:1]#[N:2].O=CN[NH:3]CO → CCC(O)[C:1](=[NH:2])[N:3](CO)NC=O (addition): broken N3–H4; formed C1–N3, N2–H4; energy change -13.2 kcal/mol, barrier 51.9 kcal/mol

CO/[CH:4]=C(/[SiH2]C)[CH:3]([SiH3])[CH2:2][CH3:1] → CO[CH2:4]/C([SiH2]C)=[CH:3]/[SiH3].[CH2:1]=[CH2:2] (loss of ethylene): broken C1–H5, C2–C3; formed C4–H5; energy change 32.2 kcal/mol, barrier 62.9 kcal/mol

CCC(/C(=C\[O:2][CH3:3])[SiH2]C)[SiH3:1] → CCC1C([SiH2]C)=C[O:2][SiH2:1]1.[CH4:3] (loss of methane): broken Si1–H4, O2–C3; formed Si1–O2, C3–H4; energy change -37.3 kcal/mol, barrier 75.2 kcal/mol